Computed reactions and their energies (electronic energies, gas phase; reactants and products apart; closed-shell steps only; machine-learned potential, ±0.03 eV)

Reactions of F[C@H]1[C@H]2OC[C@@]12Cl
  C=C(Cl)C(F)C=O   ΔE = -1.46 eV
  FC1=COCC1Cl   ΔE = -1.45 eV
  FC1COC=C1Cl   ΔE = -1.64 eV

---

Reactions of CCN1C2=CN21.N#CN1BC1
  CC[N+]12C(N3BC3)=NC3[C-]1N32   ΔE = -1.14 eV  (cycloaddition)

---

Reactions of NN(CO)CC(O)CF
  C=O.NNCC(O)CF   ΔE = 0.92 eV  (loss of formaldehyde)
  CO.N=NCC(O)CF   ΔE = 0.97 eV  (loss of methanol)
  F.NN(CO)CCC=O   ΔE = 0.19 eV  (loss of hydrogen fluoride)
  CF.NN(CO)CC=O   ΔE = 0.77 eV  (loss of fluoromethane)

---

Reactions of C/C=C\SNCC
  CC=N.CCC=S   ΔE = 0.31 eV

---

Reactions of C[C@]1(Cl)O[C@]2(CF)N[C@H]12
  CC1=CNC(Cl)(CF)O1   ΔE = -1.51 eV

---

Reactions of C#CCC(C)(C)N=C
  C=C=CCN=C(C)C   ΔE = -0.16 eV  ([3,3] sigmatropic shift)
  C=C=C.C=NC(=C)C   ΔE = 0.99 eV
  C=C1C=NC(C)(C)C1   ΔE = -1.71 eV
  CC1(C)CC2=CCN21   ΔE = 0.92 eV